Computed reactions and their energies (gas phase, no zero-point energy; products apart, ions in contact; ±0.6 kcal/mol)

reaction, reaction energy (kcal/mol)
BNSC(=O)SC(N)Br -> BNSC(=O)SC=[NH2+].[Br-] | 10.8
BNSC(=O)SC(N)Br -> BNSC(=O)SC=N.Br | 18.8
BNSC(=O)SC(N)Br -> BNSC(O)=S.N=CBr | 21.3
BNSC(=O)SC(N)Br -> BNSC=O.NC(=S)Br | 13.9